Addition, calculated reaction energy (gas phase, no zero-point energy; relative to separate molecules; closed-shell steps only; from a machine-learned potential)

(reaction energy; kJ/mol)
C=C(C)B(O)O.CS>>CSCC(C)B(O)O  -91 ± 2
C=C(C)CCl.Oc1ccccc1>>C[C@@H](CCl)C[C@H]1C=CC=CC1=O  -24 ± 4
BO.C=C/C=C\S(C)(=O)=O>>BOC(C=C)C=S(C)(=O)O  135 ± 3
C=C(C)C#CC.F>>CC=C=C(C)CF  -33 ± 2
BrC1(Br)OCS1.C=C(F)C(=C)Br>>C/C(Br)=C(/F)CC1OC(Br)(Br)S1  -120 ± 4
Br.C=C/C=C\CC>>C=CC(Br)CCC  -77 ± 2
BC.C=C/C=C\C(=O)O>>CBC/C=C/CC(=O)O  -127 ± 3
C=C/C=C/CC#N.CS>>C=CCC(CC#N)SC  -78 ± 3
C=C/C=C/C1CCC1.[SiH4]>>[SiH3]C/C=C\CC1CCC1  -108 ± 3
C=C/C=C/c1ccc(N)cc1.Cl>>C=CC(Cl)Cc1ccc(N)cc1  -48 ± 4
C=CC=C.CCO>>C=CCCOCC  -53 ± 1
C=C/C=C/OC.O>>C=CC(O)COC  -26 ± 1
C=C/C=C/B(O)O.c1c[nH]cn1>>C=C/C=C/B(O)OC1CNC=N1  1 ± 4
C/C=C/CF.Oc1ccccc1>>C=C[C@@H](CF)[C@H]1CC=CC=C1O  38 ± 4
C=C/C=C/N.[SiH4]>>C=CCC(N)[SiH3]  -76 ± 2